Loss of methane, calculated barrier and reaction energy (gas phase, electronic energies; relative to the pair in contact; products in contact; closed-shell steps only; ±1.8 kJ/mol)

(barrier, reaction energy; kJ/mol)
- COCCCl.[BH4-] → B.C.[O-]CCCl: 176, 103
- C=[O+]C.ClCBr → C.C=O.Cl[CH+]Br: 276, 116
- C=[O+]C.FCCl → C.C=O.F[CH+]Cl: 271, 135
- CS(=O)(=O)CCl.[BH4-] → B.C.O=S([O-])CCl: 158, 31
- C[Si](C)(C)CCl.[OH3+] → C.C[Si]1(C)C[Cl+]1.O: 21, -70